Calculated reactions, lowest barriers found (gas phase, no zero-point energy; products apart, ions in contact; closed-shell steps only; machine-learned potential)

C[C@@]12C[C@@H](C1)N=C2O
- CC1=C(O)N2CC2C1: Ea = 41.1 ± 2.1 kcal/mol, reaction energy 3.5 ± 0.6 kcal/mol
- C[C@@]12C[C@@H](C1)NC2=O: Ea = 43.6 ± 0.6 kcal/mol, reaction energy -15.3 ± 0.6 kcal/mol
- C[C@@H]1C[C@@H](N=C=O)C1: Ea = 75.6 ± 0.6 kcal/mol, reaction energy -16.4 ± 0.6 kcal/mol

CC(C)=C(C)C(=O)Br
- Br.C=C(C)C(C)=C=O: Ea = 37.2 ± 0.6 kcal/mol, reaction energy 27.0 ± 0.6 kcal/mol
- CC1(C)C(=O)C1(C)Br: Ea = 52.7 ± 0.6 kcal/mol, reaction energy 31.4 ± 0.6 kcal/mol
- CC(C)=C(C)Br.[C-]#[O+]: Ea = 58.1 ± 2.1 kcal/mol, reaction energy 10.2 ± 0.6 kcal/mol
- C[C@H]1C[C@]1(C)C(=O)Br: Ea = 67.5 ± 2.1 kcal/mol, reaction energy 5.7 ± 0.6 kcal/mol
- C=C(C)C(C)(Br)C=O: Ea = 69.0 ± 0.6 kcal/mol, reaction energy 11.3 ± 0.6 kcal/mol
- CC(=O)C(Br)=C(C)C: Ea = 90.4 ± 0.6 kcal/mol, reaction energy 5.6 ± 0.6 kcal/mol
- CC1=C(C)C(O)(Br)C1: Ea = 91.5 ± 0.6 kcal/mol, reaction energy 17.8 ± 0.6 kcal/mol

C=NCO/C(O)=N/S
- C=NCN(S)C(=O)O: Ea = 37.8 ± 0.6 kcal/mol, reaction energy -18.5 ± 0.6 kcal/mol
- O=C(O)NS.[CH]N=C: Ea = 39.3 ± 0.6 kcal/mol, reaction energy 27.9 ± 0.6 kcal/mol
- C=NCOC(=O)NS: Ea = 43.4 ± 0.6 kcal/mol, reaction energy -14.2 ± 0.6 kcal/mol
- C=[N+]=C.[O-]/C(O)=N/S: Ea = 52.2 ± 0.6 kcal/mol, reaction energy 50.2 ± 0.6 kcal/mol

CC1=CCC(=O)C1
- C=C(C)/C=C\C=O: Ea = 70.0 ± 0.3 kcal/mol, reaction energy 22.7 ± 0.3 kcal/mol
- C=C/C(C)=C\C=O: Ea = 72.1 ± 0.3 kcal/mol, reaction energy 19.9 ± 0.3 kcal/mol
- CC1=CCC(O)=C1: Ea = 74.2 ± 0.3 kcal/mol, reaction energy 9.7 ± 0.3 kcal/mol
- CC1=CC=C(O)C1: Ea = 74.9 ± 0.3 kcal/mol, reaction energy 10.4 ± 0.3 kcal/mol
- C=C1C[C@]2(O)C[C@H]12: Ea = 80.1 ± 0.3 kcal/mol, reaction energy 48.3 ± 0.3 kcal/mol